Easiest reactions found, calculated (gas phase, no zero-point energy; products apart; from a machine-learned potential, ±0.6 kcal/mol)

reaction, reaction energy, barrier (kcal/mol)
CC1=NC(N(C)O)CCC1>>C=NO.CC1CCCC=N1  16.4  54.0
CC1=NC(N(C)O)CCC1>>C/N=C1\CCCC(C)=N1.O  -24.0  62.7
CBC(F)CC=C=NO>>CB1[C@@H](F)C[C@@H]1/C=N\O  -19.0  22.7
CBC(F)CC=C=NO>>CB/C=C/C=C=NO.F  1.8  57.6
CN1C=C(O)OCN1>>C/N=C/C(=O)O.C=N  -19.5  22.0
CN1C=C(O)OCN1>>C/N=C/C(O)OC=N  -24.3  51.4
CN1C=C(O)OCN1>>CN(C=C=O)NCO  16.4  55.8